Computed reactions, easiest found (gas phase, electronic energies; products apart)

reactant: C=C(C)CO/C=C\Cl
product: C=C(C)CC(Cl)C=O
barrier: 32.5 ± 0.6 kcal/mol
reaction energy: -18.6 ± 0.6 kcal/mol

reactant: C=C(C)CO/C=C\Cl
product: C=C(C)C.O=C=CCl
barrier: 50.4 ± 0.6 kcal/mol
reaction energy: +11.5 ± 0.6 kcal/mol

reactant: C=C(C)CO/C=C\Cl
product: C=C(C)CO[C]CCl
barrier: 62.4 ± 0.6 kcal/mol
reaction energy: +38.6 ± 0.6 kcal/mol

reactant: C=C(C)CO/C=C\Cl
product: C=C1COC(CCl)C1
barrier: 91.6 ± 0.6 kcal/mol
reaction energy: -17.3 ± 0.6 kcal/mol

reactant: C=C(C)CO/C=C\Cl
product: CC1=CC(CCl)OC1
barrier: 93.2 ± 0.6 kcal/mol
reaction energy: -21.0 ± 0.6 kcal/mol


reactant: C#CC/C=C/OCC(=C)CC#C
product: C#CCC(=C)CC(C=O)CC#C
barrier: 34.5 ± 0.5 kcal/mol
reaction energy: -17.8 ± 0.5 kcal/mol


reactant: C=C[C@@H](CN)[C@](C)(O)OC
product: C=CC(CN)C(C)=O.CO
barrier: 45.0 ± 0.7 kcal/mol
reaction energy: +12.7 ± 0.7 kcal/mol

reactant: C=C[C@@H](CN)[C@](C)(O)OC
product: CO[C@@]1(C)O[C@H](C)[C@H]1CN
barrier: 68.7 ± 0.7 kcal/mol
reaction energy: +2.7 ± 0.7 kcal/mol

reactant: C=C[C@@H](CN)[C@](C)(O)OC
product: C.C=CC(CN)C(=O)OC
barrier: 79.7 ± 0.7 kcal/mol
reaction energy: -4.3 ± 0.7 kcal/mol

reactant: C=C[C@@H](CN)[C@](C)(O)OC
product: CO[C@]1(O)C[C@H](C)[C@H]1CN
barrier: 98.3 ± 0.7 kcal/mol
reaction energy: -2.9 ± 0.7 kcal/mol

reactant: C=C[C@@H](CN)[C@](C)(O)OC
product: C=CCC(C)(O)OC.C=N
barrier: 103.8 ± 0.7 kcal/mol
reaction energy: +20.8 ± 0.7 kcal/mol

reactant: C=C[C@@H](CN)[C@](C)(O)OC
product: CO[C@]1(O)CCC[C@H]1CN
barrier: 106.7 ± 0.7 kcal/mol
reaction energy: -19.1 ± 0.7 kcal/mol


reactant: C=C(CF)CO/C=C/P(C)C
product: C=C(CF)CC(C=O)P(C)C
barrier: 33.1 ± 0.8 kcal/mol
reaction energy: -14.9 ± 0.8 kcal/mol

reactant: C=C(CF)CO/C=C/P(C)C
product: C=C(C)CF.CP(C)C=C=O
barrier: 49.0 ± 0.8 kcal/mol
reaction energy: +1.0 ± 0.8 kcal/mol


reactant: C=CCC1C=COC1
product: C=CCC1C=CCO1
barrier: 40.2 ± 0.4 kcal/mol
reaction energy: +1.1 ± 0.3 kcal/mol

reactant: C=CCC1C=COC1
product: C=CC.c1ccoc1
barrier: 50.3 ± 0.3 kcal/mol
reaction energy: +4.0 ± 0.3 kcal/mol

reactant: C=CCC1C=COC1
product: C=CC[C@@H]1C[C@@H]1C=O
barrier: 56.0 ± 0.3 kcal/mol
reaction energy: +3.8 ± 0.3 kcal/mol

reactant: C=CCC1C=COC1
product: C=CC/C(C)=C/C=O
barrier: 65.8 ± 0.4 kcal/mol
reaction energy: -4.2 ± 0.3 kcal/mol

reactant: C=CCC1C=COC1
product: C1=CCOC1.C=C=C
barrier: 77.0 ± 0.3 kcal/mol
reaction energy: +38.9 ± 0.3 kcal/mol

reactant: C=CCC1C=COC1
product: C1O[C@@H]2[C@@H]3C[C@H]1[C@H]2C3
barrier: 87.3 ± 0.4 kcal/mol
reaction energy: -5.0 ± 0.3 kcal/mol

reactant: C=CCC1C=COC1
product: C1=CCOC=1.C=CC
barrier: 88.9 ± 0.4 kcal/mol
reaction energy: +74.5 ± 0.3 kcal/mol


reactant: C=C(CO)CO/C=C\CCO
product: C=C(CO)CC(C=O)CCO
barrier: 34.3 ± 0.5 kcal/mol
reaction energy: -19.0 ± 0.5 kcal/mol